Substitution at oxygen, calculated (gas phase, no zero-point energy; relative to the pair in contact; products in contact; closed-shell steps only; from a machine-learned potential)

reaction energy in kJ/mol
N#CN.O=[N+]=O>>N#C[NH2+][O-].N#[O+]  157 ± 2
C#N.O=[N+]=O>>C#[N+][O-].N#[O+]  56 ± 2
COCC#N.O=[N+]=O>>COCC#[N+][O-].N#[O+]  42 ± 2
N#CO.[Cl-]>>OCl.[C-]#N  288 ± 2
N#CB(O)O.O=[N+]=O>>N#[O+].[O-][N+]#CB(O)O  25 ± 2
CN(C)C#N.O=[N+]=O>>C[N+](C)=C=N[O-].N#[O+]  -52 ± 3
C=C(C)C#N.O=[N+]=O>>C=C(C)C#[N+][O-].N#[O+]  32 ± 2
CS(=O)(=O)C#N.[C-]#N>>CS(=O)C#N.N#C[O-]  -96 ± 2
COC(=O)C#N.O=[N+]=O>>COC(=O)C#[N+][O-].N#[O+]  49 ± 3
N#COC(F)(F)F.O=[N+]=O>>N#[O+].[O-]N=C=[O+]C(F)(F)F  77 ± 3
N#CCCl.O=[N+]=O>>N#[O+].[O-][N+]#CCCl  48 ± 2
CS(=O)(=O)C#N.O=[N+]=O>>CS(=O)(=O)C#[N+][O-].N#[O+]  39 ± 3